Calculated reactions, lowest barriers found (gas phase, no zero-point energy; products apart)

**O=NC(=O)N1CC1O**

| product | barrier (kcal/mol) | reaction energy (kcal/mol) | kind |
|---|---|---|---|
| O=CC/N=C(\O)N=O | 10.2 ± 2.1 | -10.7 ± 2.1 |  |
| O=NC1=NCC(O)O1 | 26.9 ± 2.1 | -18.5 ± 2.1 | [1,3] shift of a group |
| O=C=NCC(O)N=O | 36.0 ± 0.6 | -30.9 ± 0.6 |  |
| O=C=NO.OC1=NC1 | 56.3 ± 0.6 | 16.4 ± 0.6 |  |

---

**CCOC/N=C\SC**

| product | barrier (kcal/mol) | reaction energy (kcal/mol) | kind |
|---|---|---|---|
| C=NCSC.CC=O | 51.1 ± 0.6 | 12.8 ± 0.6 | loss of acetaldehyde |
| CS.[C-]#[N+]COCC | 64.6 ± 0.6 | 25.0 ± 0.6 | loss of methanethiol |
| C.CCO/C=N/C=S | 68.0 ± 0.6 | 4.8 ± 0.6 | loss of methane |
| C=C.CS/C=N\CO | 72.0 ± 0.6 | 18.6 ± 0.6 | loss of ethylene |
| C.CCO/C=N\C=S | 74.1 ± 0.6 | 8.9 ± 0.6 | loss of methane |
| CCOCN[C]SC | 74.4 ± 0.6 | 23.9 ± 0.6 | [1,2] hydrogen shift |
| CCOCNC1CS1 | 102.9 ± 0.6 | 1.9 ± 0.6 |  |

---

**C=C([O-])/N=C(\C)C(=[NH2+])SC**

| product | barrier (kcal/mol) | reaction energy (kcal/mol) | kind |
|---|---|---|---|
| C=C(/N=C(\C)C(N)=S)OC | 47.6 ± 2.1 | -32.2 ± 2.1 | [1,6] shift of a group |